Isomers, calculated energies in kJ/mol (gas phase, electronic energies; best shapes found; from a machine-learned potential)

C=NSCC(N)=S  0
CN1SCC(=N)S1  44 ± 2
C=NSCC(=N)S  51 ± 2
C=NS/C=C(\N)S  66 ± 2
C=C(N)SCN=S  139 ± 9

---

C/C(C=S=O)=C/Cl  0
[CH2-][S+]1C=CC(Cl)O1  119 ± 2
CS(=O)C=C=CCl  138 ± 2
C#CC(Cl)OSC  150 ± 2
C[S+](O)[CH-]C#CCl  245 ± 2
C[S+](O)[C-]=C=CCl  257 ± 2

---

CC(=O)CCNCN=C=O  0
CC1(O)CCN1CN=C=O  47 ± 3
C=C(O)CCNCN=C=O  48 ± 3

---

N#C/C=C/C=C\C(F)F  0
N#CCC=C=CC(F)F  61 ± 3
C#CC(N=C=C)C(F)F  202 ± 3
FC(F)C=C=CC1C=N1  232 ± 3
N=C1CC1C#CC(F)F  234 ± 3

---

CC1=NC(Cl)(C#N)CC1  0
C=CC(C)/N=C(/Cl)C#N  108 ± 3
CC1(/N=C(/Cl)C#N)CC1  135 ± 3
CC1=CCN[C]C(Cl)=N1  203 ± 3
CC1=NC(Cl)=C=NCC1  213 ± 3
C=C1CCN=C=C(Cl)N1  218 ± 3
C=C(C)/N=C(/Cl)C1=NC1  245 ± 3

---

C=C(F)C1CC=NC1  0
C=NC1CC=C(F)C1  27 ± 2
C=CN1CC=C(F)C1  54 ± 2
F[C@]12C[C@@H]3C[C@H]1CN32  123 ± 2
C=C(F)C1C[C]NC1  139 ± 2

---

C=NCC1=CCON(C)S1  0
C/N=S1\OC=CC12CN2C  19 ± 3
CN1OC=CC2(CN2C)S1  45 ± 3
C/N=[S+]/C1(/C=C\[O-])CN1C  76 ± 3
CN1CC12C=[C-]O[NH+](C)S2  367 ± 3

---

CN(C)C1=NNC1=O  0
CN(C)C(=C=O)N=N  70 ± 2
CN(C)C1=[NH+]N=C1[O-]  88 ± 2
CN(C)C1=NN=C1O  109 ± 2

---

C=C(C)C=C=CNC  0
C=N/C=C1\CC1(C)C  7 ± 2
C/N=C/C1=CC1(C)C  66 ± 2

---

C[C@H]1CC[C@H](Cl)[C@@H]1N  0
ClC1CCCCNC1  31 ± 2
C=CCCC(Cl)CN  73 ± 2